Retro-[2+1] cycloaddition, calculated (gas phase, no zero-point energy; products apart; from a machine-learned potential)

(reaction energy, barrier; eV)
C/C(F)=C1/SC1=O>>CC(F)=C=S.[C-]#[O+]  0.32 ± 0.02  1.07 ± 0.02
C/C(N)=C(\Cl)C1SC1=N>>C/C(N)=C(\Cl)C=S.[C-]#[NH+]  0.48 ± 0.03  1.80 ± 0.03
CC1=COC2C(=O)N12>>Cc1cocn1.[C-]#[O+]  -2.03 ± 0.03  0.72 ± 0.02
C[C@H](Cl)ON(Cl)SN1N[C@H]1O>>CC(Cl)ON(Cl)S#N.N=CO  -0.35 ± 0.03  0.70 ± 0.04
C[Si@]1(O)C[C@H]1S>>C=CS.C[Si-]=[OH+]  1.55 ± 0.02  2.04 ± 0.09